Calculated reactions (gas phase, no zero-point energy; products apart; closed-shell steps only)

reactant: C[C@@H]1CO[C@@:2]([CH2:1]C)([Cl:3])C1
product: CC1CO/[C:2](=[CH:1]\C)C1.[ClH:3]
bonds: broken C1–H4, C2–Cl3; formed Cl3–H4
barrier: 1.31 ± 0.03 eV
reaction energy: 0.87 ± 0.03 eV

reactant: CC[C@@:1]1([Cl:2])OC[C@@H](C)[CH2:3]1
product: CC[C:1]1=[CH:3]C(C)CO1.[ClH:2]
bonds: broken C1–Cl2, C3–H4; formed Cl2–H4
barrier: 1.35 ± 0.03 eV
reaction energy: 0.87 ± 0.03 eV

reactant: CC[C@@:1]1([Cl:2])OC[C@@H](C)[CH2:3]1
product: CC[C@@H:1]1OC[C@@H](C)[C@@H:3]1[Cl:2]
bonds: broken C1–Cl2, C3–H4; formed C1–H4, Cl2–C3
barrier: 2.62 ± 0.03 eV
reaction energy: 0.31 ± 0.03 eV

reactant: CC[C@:1]1([Cl:2])C[C@H](C)[CH2:3][O:4]1
product: CC[C:1](CC(C)[CH2:3][Cl:2])=[O:4]
bonds: broken C1–Cl2, C3–O4; formed Cl2–C3
barrier: 2.81 ± 0.03 eV
reaction energy: -0.01 ± 0.03 eV

reactant: CC[C@:1]1(Cl)C[C@H](C)[CH2:2][O:3]1
product: CC[C@H:1](Cl)C[C@H](C)[CH:2]=[O:3]
bonds: broken C1–O3, C2–H4; formed C1–H4
barrier: 3.78 ± 0.09 eV
reaction energy: 0.17 ± 0.03 eV

---

reactant: CC[C:1]#C[C@@:2]1(N)C[C@H:3]1[OH:4]
product: CC[CH:1]=C=[C:2](N)C[CH:3]=[O:4]
bonds: broken C2–C3, O4–H5; formed C1–H5
barrier: 1.20 ± 0.03 eV
reaction energy: -0.79 ± 0.03 eV

reactant: C[CH2:1]C#C[C@@]1([NH2:2])C[C@H]1O
product: C[CH:1]=C=[C-][C@@]1([NH3+:2])C[C@H]1O
bonds: broken C1–H3; formed N2–H3
barrier: 2.61 ± 0.03 eV
reaction energy: 2.43 ± 0.03 eV

reactant: CCC#C[C@@:1]1(N)[CH2:2][C@H:3]1O
product: CCC#C/[C:1](N)=[CH:2]\[CH2:3]O
bonds: broken C1–C3, C2–H4; formed C3–H4
barrier: 2.68 ± 0.09 eV
reaction energy: -0.57 ± 0.03 eV

reactant: CCC#C[C@@]1(N)[CH2:1][C@H:2]1[OH:3]
product: CCC#CC(N)([CH3:1])[CH:2]=[O:3]
bonds: broken C1–C2, O3–H4; formed C1–H4
barrier: 3.01 ± 0.09 eV
reaction energy: -0.81 ± 0.03 eV

reactant: CCC#C[C@@]1(N)[CH2:1][C@H:2]1[OH:3]
product: CCC#CC1(N)[CH:1]=[CH:2]1.[OH2:3]
bonds: broken C1–H4, C2–O3; formed O3–H4
barrier: 3.44 ± 0.03 eV
reaction energy: 1.54 ± 0.03 eV

---

reactant: C=COC(N[NH2:2])=[C:1]=C(N)CCl
product: C=CO[C-]([NH+]=[NH:2])/[CH:1]=C(\N)CCl
bonds: broken N2–H3; formed C1–H3
barrier: 1.17 ± 0.03 eV
reaction energy: -0.23 ± 0.03 eV

reactant: NNC([O:3][CH:2]=[CH2:1])=[C:4]=C(N)CCl
product: NNC(=[O:3])/[CH:4]=C(/N)CCl.[CH:1]#[CH:2]
bonds: broken C1–H5, C2–O3; formed C4–H5
barrier: 1.81 ± 0.03 eV
reaction energy: -0.58 ± 0.03 eV

reactant: NC(=C=[C:3]([O:2]C=[CH2:1])[NH:4]N)CCl
product: C([CH3:1])=[O:2].NC(=C=[C:3]=[N:4]N)CCl
bonds: broken O2–C3, N4–H5; formed C1–H5
barrier: 2.27 ± 0.03 eV
reaction energy: 0.20 ± 0.03 eV

reactant: NC(=C=C(N[NH2:3])O[CH:2]=[CH2:1])CCl
product: NC(=C=C1N[NH:3][CH:2]([CH3:1])O1)CCl
bonds: broken N3–H4; formed C1–H4, C2–N3
barrier: 3.49 ± 0.03 eV
reaction energy: -0.89 ± 0.03 eV

reactant: C=COC(N[NH2:3])=[C:1]=[C:2](N)CCl
product: C=COC1=[C:1]([CH:2](N)CCl)[NH:3]N1
bonds: broken N3–H4; formed C1–N3, C2–H4
barrier: 3.74 ± 0.03 eV
reaction energy: 0.10 ± 0.03 eV

---

reactant: C[C@@:3]1([C@H:2](F)C#[CH:1])[CH2:4][O:5]1
product: C[C:3]([CH2:4][CH:1]=C=[CH:2]F)=[O:5]
bonds: broken C2–C3, C4–O5; formed C1–C4
barrier: 2.48 ± 0.02 eV
reaction energy: -1.03 ± 0.02 eV

reactant: C#C[C@@H](F)[C@:1]1(C)[CH2:2][O:3]1
product: C#C[C@@H](F)[C@@H:1](C)[CH:2]=[O:3]
bonds: broken C1–O3, C2–H4; formed C1–H4
barrier: 2.64 ± 0.09 eV
reaction energy: -0.82 ± 0.02 eV

reactant: C#C[C@@H:1](F)[C@:2]1(C)C[O:3]1
product: C#C/[C:1](F)=[C:2](\C)C[OH:3]
bonds: broken C1–H4, C2–O3; formed O3–H4
barrier: 2.75 ± 0.02 eV
reaction energy: -0.55 ± 0.02 eV

reactant: C#C[C@@H](F)[C@:1]1([CH3:2])C[O:3]1
product: C#CC(F)[C:1](C[OH:3])=[CH2:2]
bonds: broken C1–O3, C2–H4; formed O3–H4
barrier: 2.80 ± 0.02 eV
reaction energy: -0.29 ± 0.02 eV

reactant: C[C@@]1([C@@H:2](C#[CH:1])[F:3])CO1
product: CC1([CH:2]=C=[CH:1][F:3])CO1
bonds: broken C2–F3; formed C1–F3
barrier: 2.98 ± 0.02 eV
reaction energy: 0.00 ± 0.02 eV

reactant: F[C@H:2](C#[CH:1])[C@:3]1([CH3:4])CO1
product: C1O[C:3]1=[CH2:4].F[CH:2]=C=[CH2:1]
bonds: broken C2–C3, C4–H5; formed C1–H5
barrier: 3.05 ± 0.03 eV
reaction energy: 1.61 ± 0.02 eV